Lowest calculated barriers found (gas phase, electronic energies; relative to the pair in contact; products in contact; from a machine-learned potential, ±0.8 kcal/mol)

reaction, barrier, reaction energy (kcal/mol)
[N-]=[N+]=NC(=O)Cc1ccncc1.[N-]=[N+]=[N-] -> [N-]=N/N=C(\[O-])C[C@]12C=CN=C[C@H]1N=[N+]=N2 | 39 | 30
[N-]=[N+]=NC(=O)Cc1ccncc1.[N-]=[N+]=[N-] -> [N-]=N/N=C(\[O-])CC1=CC=N[C@H]2N=[N+]=N[C@@H]12 | 42 | 33
[Cl-].[N-]=[N+]=NC(=O)CF -> [N-]=[N+]=NC([O-])(F)CCl | 23 | 9
[Cl-].[N-]=[N+]=NC(=O)CF -> Cl.N#N.[O-]C1=NC1F | 71 | -13
CC(=O)[O-].[N-]=[N+]=NC(=O)CCF -> CC(=O)O.[N-]=[N+]=N/C([O-])=C/CF | 10 | 8
CC(=O)N=[N+]=[N-].C[C+](C)C -> CC(=O)N=[N+]=NC(C)(C)C | 7 | 2
[N-]=[N+]=NC(=O)CC(F)F.[O-]O -> [N-]=[N+]=NC([O-])(CC(F)F)OO | 6 | -26
O=N[O-].[N-]=[N+]=NC(=O)CC(=O)O -> O=NO.[N-]=[N+]=N/C([O-])=C\C(=O)O | 6 | 0
[Br-].[N-]=[N+]=NC(=O)CC(=O)O -> CC(=O)N=[N+]=[N-].O=C=O.[Br-] | 32 | -9
[Br-].[N-]=[N+]=NC(=O)CC(=O)O -> [N-]=[N+]=NC(=O)C([O-])(O)CBr | 90 | 39
CC(=O)N=[N+]=[N-].O=[N+]=O -> CC(=O)N([N+]#N)[N+](=O)[O-] | 1 | -1
CS(=O)(=O)CC(=O)N=[N+]=[N-].[C-]#N -> CS(=O)(=O)CC([O-])(C#N)N=[N+]=[N-] | 6 | -3
CS(=O)(=O)CC(=O)N=[N+]=[N-].[C-]#N -> C#N.CS(=O)(=O)/C=C(/[O-])N=[N+]=[N-] | 10 | -9
CS(=O)(=O)CC(=O)N=[N+]=[N-].[C-]#N -> C#N.C=S(=O)([O-])CC(=O)N=[N+]=[N-] | 20 | 18
COCCC(=O)N=[N+]=[N-].O=[N+]=O -> C[O+]1CCC(=O)N1[N+](=O)[O-].N#N | 23 | -21
COCCC(=O)N=[N+]=[N-].O=[N+]=O -> COCC(/C(O)=N/[N+]#N)[N+](=O)[O-] | 71 | -37
CC(=O)N=[N+]=[N-].O=N[O-] -> CC(=O)ON=O.[N-]=[N+]=[N-] | 8 | 5
CC(=O)N=[N+]=[N-].O=N[O-] -> C=C([O-])N=[N+]=[N-].O=NO | 11 | 11
CC(=O)N=[N+]=[N-].[Cl-] -> C/C([O-])=N\Cl.N#N | 33 | -15